Computed reactions, easiest found (electronic energies, gas phase; reactants and products apart; closed-shell steps only)

From C=C([SiH3])C=S.C=NC(S)OC
* CO/C(S)=N/CC(C)([SiH3])C=S, ΔE -1.63 ± 0.03 eV   Ea = 1.15 ± 0.03 eV
* C=NC(OC)SC/C([SiH3])=C/S, ΔE -0.83 ± 0.03 eV   Ea = 1.80 ± 0.03 eV
* C=N[C@H](OC)SC[C@@H]([SiH3])C=S, ΔE -0.85 ± 0.03 eV   Ea = 1.85 ± 0.03 eV

From [BH3-][OH+]CCN
* BOCCN.[H][H], ΔE -0.39 ± 0.02 eV   Ea = 1.28 ± 0.02 eV
* [BH3-]OCC=[NH2+].[H][H], ΔE +2.04 ± 0.02 eV   Ea = 2.80 ± 0.02 eV
* BO.CCN, ΔE -1.35 ± 0.02 eV   Ea = 2.96 ± 0.02 eV

From CC(C)[C@H]1C=C[C@H](N)C1
* CC(C)C1=CC=CC1.N, ΔE +0.38 ± 0.03 eV   Ea = 2.51 ± 0.03 eV
* C=CC(CC=N)C(C)C, ΔE +0.60 ± 0.03 eV   Ea = 3.37 ± 0.09 eV
* CC(C)[C@@H]1C[C@H]2N[C@H]2C1, ΔE +0.37 ± 0.03 eV   Ea = 3.38 ± 0.03 eV
* CC(C)[C@H]1C[C@@H]2[C@H](N)[C@@H]21, ΔE +1.20 ± 0.03 eV   Ea = 3.94 ± 0.09 eV
* CC(C)C(C)/C=C\C=N, ΔE +0.43 ± 0.03 eV   Ea = 4.29 ± 0.03 eV

From CC(C)C(=N)O.C[C@H]([C@@H](N)F)N1NO1
* CC(C)C(N)=O.CC(C=N)N1NO1.F, ΔE +0.26 ± 0.04 eV   Ea = 0.77 ± 0.04 eV